Calculated relative energies of isomers, kJ/mol (gas phase, no zero-point energy; best shapes found)

NC(=O)/C=C/OCC=O  0
C=COC(C=O)C(N)=O  12 ± 3
NC(=O)/C=C/O/C=C/O  45 ± 3
N=C(O)/C=C/OCC=O  54 ± 3
O=CCOCC1NC1=O  169 ± 3
NC(O)=C=COCC=O  171 ± 3

---

C/C(O)=N/C(=S)CNC=S  0
CC(=O)N1SCNC=C1S  50 ± 3
CC(=O)N1SCNCC1=S  59 ± 3
C=C(O)N1SCNCC1=S  140 ± 3
C=NCC(=S)[NH+]([S-])C(C)=O  224 ± 3

---

OC[C@H]1ON2CO[C@H]1O2  0
O=NOCO/C=C/CO  22 ± 3
O=[N+]([O-])CO/C=C/CO  32 ± 3
[O-]/[N+](O)=C\O/C=C/CO  96 ± 3

---

O=CC(CF)CCl  0
FCO/C=C\CCl  50 ± 2
F[CH-]/[O+]=C/CCCl  268 ± 9